Calculated barriers (gas phase, no zero-point energy)

Reactant: C=C/C(CP)=C(\O)CC
Product: C/C=C(/CP)C(=O)CC
Barrier: 1.06 ± 0.03 eV

Reactant: C=C/C(CP)=C(\O)CC
Product: C=CC(=C)/C(O)=C\C.P
Barrier: 2.69 ± 0.09 eV

Reactant: C=C/C(CP)=C(\O)CC
Product: C/C=C1\[C@@H](P)[C@]1(O)CC
Barrier: 3.00 ± 0.09 eV

Reactant: C=C/C(CP)=C(\O)CC
Product: CC/C(O)=C1\CPC1C
Barrier: 3.28 ± 0.03 eV

Reactant: C=C/C(CP)=C(\O)CC
Product: CC/C(O)=C1/CCPC1
Barrier: 3.55 ± 0.03 eV

---

Reactant: O=C1C(S)=NOCC1OCl
Product: O=C1C(=S)NOCC1OCl
Barrier: 1.53 ± 0.03 eV

Reactant: O=C1C(S)=NOCC1OCl
Product: N=C(S)C(=O)C(C=O)OCl
Barrier: 2.27 ± 0.09 eV

Reactant: O=C1C(S)=NOCC1OCl
Product: O=C1OC(Cl)CON=C1S
Barrier: 2.53 ± 0.09 eV

Reactant: O=C1C(S)=NOCC1OCl
Product: C=COCl.O=C=C(S)N=O
Barrier: 2.83 ± 0.03 eV

Reactant: O=C1C(S)=NOCC1OCl
Product: OC1=C(OCl)CON=C1S
Barrier: 3.53 ± 0.03 eV

---

Reactant: FC1=NC(Cl)CSC1
Product: Cl.FC1=CSCC=N1
Barrier: 1.98 ± 0.03 eV

Reactant: FC1=NC(Cl)CSC1
Product: FC1(Cl)CSCC=N1
Barrier: 2.27 ± 0.02 eV

Reactant: FC1=NC(Cl)CSC1
Product: C=C(F)/N=C/Cl.C=S
Barrier: 2.53 ± 0.02 eV

Reactant: FC1=NC(Cl)CSC1
Product: C=C(F)/N=C\Cl.C=S
Barrier: 2.58 ± 0.03 eV

Reactant: FC1=NC(Cl)CSC1
Product: C=C(F)NC(Cl)C=S
Barrier: 3.24 ± 0.02 eV

Reactant: FC1=NC(Cl)CSC1
Product: ClC1CSC=C=N1.F
Barrier: 3.52 ± 0.02 eV